Easiest reactions found, calculated (electronic energies, gas phase; relative to separate molecules; from a machine-learned potential)

{
 "reactant": "Fc1ccc(C2C=CCC2)cc1.O=[O+][O-]",
 "reactions_kcal_mol": [
  {
   "product": "Fc1ccc([C@H]2CC[C@H]3OOO[C@H]32)cc1",
   "barrier": 2.1,
   "reaction_energy": -59.7,
   "error": 1.1,
   "type": "[3+2] cycloaddition"
  },
  {
   "product": "Fc1ccc([C@H]2CC[C@@H]3OOO[C@@H]32)cc1",
   "barrier": 4.0,
   "reaction_energy": -59.8,
   "error": 1.1,
   "type": "[3+2] cycloaddition"
  },
  {
   "product": "FC1=CC=C([C@H]2C=CCC2)[C@H]2OOO[C@@H]12",
   "barrier": 15.0,
   "reaction_energy": -21.7,
   "error": 1.1,
   "type": "[3+2] cycloaddition"
  },
  {
   "product": "OOOc1cc(C2C=CCC2)ccc1F",
   "barrier": 36.0,
   "reaction_energy": -41.1,
   "error": 2.3,
   "type": "addition"
  }
 ]
}

{
 "reactant": "C1=CC(c2ccncc2)CC1.O=[O+][O-]",
 "reactions_kcal_mol": [
  {
   "product": "C1=C[C@H]([C@]23C=CN=C[C@H]2OOO3)CC1",
   "barrier": 12.1,
   "reaction_energy": -23.2,
   "error": 1.0,
   "type": "cycloaddition"
  },
  {
   "product": "OOOC1=CCCC1c1ccncc1",
   "barrier": 34.0,
   "reaction_energy": -47.1,
   "error": 2.2,
   "type": "addition"
  }
 ]
}

{
 "reactant": "O=[O+][O-].OCC1C=CCC1",
 "reactions_kcal_mol": [
  {
   "product": "OC[C@H]1CC[C@H]2OOO[C@@H]12",
   "barrier": 3.9,
   "reaction_energy": -60.0,
   "error": 0.4,
   "type": "[3+2] cycloaddition"
  },
  {
   "product": "OC[C@H]1C=C[C@@H](OOO)C1",
   "barrier": 18.8,
   "reaction_energy": -45.9,
   "error": 2.0,
   "type": "addition"
  }
 ]
}